Easiest reactions found, calculated (electronic energies, gas phase; relative to separate molecules; products apart, ions in contact; closed-shell steps only; machine-learned potential)

Start: C#C/C=C/C(=O)OC.NO

| product | barrier (kcal/mol) | reaction energy (kcal/mol) |
|---|---|---|
| C=C=CC(ON)C(=O)OC | 59.2 ± 0.7 | -12.3 ± 0.7 |

Start: COC(=O)/C=C/CCO.NO

| product | barrier (kcal/mol) | reaction energy (kcal/mol) |
|---|---|---|
| COC(=O)CC(CCO)NO | 39.8 ± 0.8 | -20.8 ± 0.8 |
| COC(=O)C(CCCO)NO | 51.6 ± 0.8 | -19.1 ± 0.8 |
| C=CCCO.COC(=O)ON | 79.1 ± 0.8 | -0.2 ± 0.8 |

Start: COC(=O)/C=C/Cl.NO

| product | barrier (kcal/mol) | reaction energy (kcal/mol) |
|---|---|---|
| CO/C(O)=C/C(Cl)ON | 29.6 ± 0.6 | 3.6 ± 0.6 |
| COC(=O)C(CCl)NO | 48.7 ± 0.7 | -19.8 ± 0.6 |
| CO.NOC(=O)/C=C/Cl | 49.2 ± 0.6 | 2.6 ± 0.6 |
| COC(=O)CC(Cl)NO | 75.5 ± 0.6 | -24.4 ± 0.6 |

Start: COC(=O)/C=C/N(C)C.NO

| product | barrier (kcal/mol) | reaction energy (kcal/mol) |
|---|---|---|
| COC(=O)CC(NO)N(C)C | 39.1 ± 0.8 | -12.4 ± 0.8 |
| COC(=O)C(CN(C)C)ON | 61.9 ± 0.8 | -3.7 ± 0.8 |

Start: C=C/C=C/C(=O)OC.NO

| product | barrier (kcal/mol) | reaction energy (kcal/mol) |
|---|---|---|
| C=CC(/C=C(\O)OC)ON | 32.5 ± 0.7 | 10.2 ± 0.7 |
| C=C/C=C/C(O)(NO)OC | 40.0 ± 0.7 | 1.9 ± 0.7 |
| C/C=C\C=C(/[O-])OC.[NH2+]=O | 40.6 ± 2.1 | 25.8 ± 2.1 |
| C/C=C\C(NO)C(=O)OC | 40.8 ± 0.7 | -14.8 ± 0.7 |
| C=C/C=C/C(=O)NO.CO | 41.3 ± 0.7 | 2.8 ± 0.7 |
| C=C/C=C/C(O)(OC)ON | 42.5 ± 0.7 | 2.8 ± 0.7 |
| C=C/C=C/C(=O)ON.CO | 49.8 ± 0.7 | 2.2 ± 0.7 |
| COC(=O)/C=C/CCON | 51.8 ± 0.7 | -12.2 ± 0.7 |
| C=CC(CC(=O)OC)ON | 52.3 ± 0.7 | -11.4 ± 0.7 |
| C=CCC(ON)C(=O)OC | 53.7 ± 0.7 | -10.7 ± 0.7 |
| C/C=C/C(NO)C(=O)OC | 63.1 ± 0.8 | -15.6 ± 0.7 |
| COC(=O)C/C=C/CON | 71.0 ± 0.7 | -9.7 ± 0.7 |

Start: COC(=O)/C=C/CCO.c1c[nH]cn1

| product | barrier (kcal/mol) | reaction energy (kcal/mol) |
|---|---|---|
| COC(=O)C(CCCO)n1ccnc1 | 73.5 ± 1.1 | -16.8 ± 1.0 |